Easiest reactions found, calculated (electronic energies, gas phase; products apart; closed-shell steps only)

CCC(=C=O)N(C)CC

| product | barrier (kcal/mol) | reaction energy (kcal/mol) |
|---|---|---|
| C=C.CC/C(C=O)=N/C | 55.3 ± 0.7 | 13.7 ± 0.6 |
| C=NCC.CCC#CO | 66.5 ± 0.6 | 40.6 ± 0.6 |
| CC=C=C=O.CCNC | 66.6 ± 0.7 | 28.3 ± 0.6 |
| C=C.CCC(=C=O)NC | 72.1 ± 0.6 | 22.9 ± 0.6 |


O=CC(O)(O)O

| product | barrier (kcal/mol) | reaction energy (kcal/mol) |
|---|---|---|
| O=C(O)C(O)O | 35.7 ± 0.2 | -11.5 ± 0.2 |
| O.O=CC(=O)O | 41.1 ± 0.2 | 1.8 ± 0.2 |
| OC1OC1(O)O | 47.1 ± 0.3 | 18.1 ± 0.2 |
| O=C(O)O.[C-]#[O+].[H][H] | 63.3 ± 0.3 | 4.6 ± 0.2 |


CCN(C)CC#CC(O)C=S

| product | barrier (kcal/mol) | reaction energy (kcal/mol) |
|---|---|---|
| C=S.CCN(C)CC#CC=O | 70.8 ± 2.2 | 18.4 ± 0.8 |
| CCN(C)C/C=C1/OC1C=S | 76.3 ± 0.8 | 4.2 ± 0.8 |